Calculated reactions and barriers (gas phase, electronic energies; products apart; closed-shell steps only; machine-learned potential)

reactant: c1coc(COC(=[O:1])[O:2][CH2:3][NH2:4])c1
product: [CH2:3]=[NH:4].c1coc(COC([OH:1])=[O:2])c1
bonds: broken O2–C3, N4–H5; formed O1–H5
reaction energy: 0.79 ± 0.04 eV
barrier: 1.17 ± 0.04 eV

reactant: NCOC(=O)O[CH2:1]c1cc[cH:2]o1
product: NCOC(=O)O/[CH:1]=C1\C=C[CH2:2]O1
bonds: broken C1–H3; formed C2–H3
reaction energy: 0.75 ± 0.04 eV
barrier: 3.92 ± 0.04 eV

reactant: NCOC(=O)OC[c:1]1[cH:2]cc[o:3]1
product: NCOC(=O)OC[CH:1]=[C:2]=CC=[O:3]
bonds: broken C1–O3, C2–H4; formed C1–H4
reaction energy: 1.33 ± 0.04 eV
barrier: 4.18 ± 0.04 eV

reactant: NCOC(=O)OC[c:1]1[cH:2][cH:3]c[o:4]1
product: NCOC(=O)OC[C:1]#[C:2][CH2:3]C=[O:4]
bonds: broken C1–O4, C2–H5; formed C3–H5
reaction energy: 1.52 ± 0.04 eV
barrier: 4.50 ± 0.04 eV

reactant: O=C(OCc1cccs1)O[CH2:1][C:2](=O)[CH3:3]
product: O=C(OCc1cccs1)O[CH3:1].O=[C:2]=[CH2:3]
bonds: broken C1–C2, C3–H4; formed C1–H4
reaction energy: 1.22 ± 0.04 eV
barrier: 4.00 ± 0.04 eV

reactant: CC(=O)CO[C:1](=O)[O:2][CH2:3]c1cccs1
product: CC(=O)CO[CH:1]=O.c1csc([CH:3]=[O:2])c1
bonds: broken C1–O2, C3–H4; formed C1–H4
reaction energy: 0.82 ± 0.04 eV
barrier: 4.03 ± 0.04 eV

reactant: O=[C:3](OC[SiH3])[O:2][CH2:1][N+:4](=O)[O-:5]
product: O=[C:3](OC[SiH3])[O:5][N:4]=O.[CH2:1]=[O:2]
bonds: broken C1–N4, O2–C3; formed C3–O5
reaction energy: 0.89 ± 0.03 eV
barrier: 2.28 ± 0.03 eV

reactant: O=C(OC[SiH3])O[CH2:1][N+:2]([O-])=[O:3]
product: O=C(OC[SiH3])O[CH2:1][O:3][N:2]=O
bonds: broken C1–N2; formed C1–O3
reaction energy: -0.10 ± 0.03 eV
barrier: 2.65 ± 0.03 eV

reactant: O=C(OC[SiH3])O[CH2:1][N+](=O)[O-:2]
product: O=C(OC[SiH3])O/[CH:1]=[N+](\[O-])[OH:2]
bonds: broken C1–H3; formed O2–H3
reaction energy: 0.79 ± 0.03 eV
barrier: 2.88 ± 0.03 eV

reactant: COC(=[O:1])[O:2][CH2:3]c1cccc[cH:4]1
product: COC([O:1][CH:4]1C=CC=CC1=[CH2:3])=[O:2]
bonds: broken O2–C3; formed O1–C4
reaction energy: 1.31 ± 0.02 eV
barrier: 2.43 ± 0.02 eV